Reactions found by calculation (gas phase, electronic energies; closed-shell steps only; ±0.013 eV)

C#C[C@@H:3]1[CH2:1][C@H:2]1OC → C#C[CH2:3]/[CH:1]=[CH:2]/OC (rearrangement): broken C1–H4, C2–C3; formed C3–H4; activation energy 2.78 eV, reaction energy -0.36 eV